Calculated start, saddle point and product (electronic energies, gas phase; from a machine-learned potential, ±0.6 kcal/mol)

CC/C(N)=C(\C)SCOC → CCC(=N)C(C)=S.COC

Start (Å)
C -0.713 -1.938 2.354
C -0.149 -2.478 1.040
C -0.310 -1.494 -0.087
N -1.560 -1.546 -0.695
C 0.620 -0.566 -0.407
C 1.920 -0.363 0.318
S 0.296 0.549 -1.744
C -0.624 1.827 -0.785
O -0.837 2.979 -1.536
C 0.336 3.754 -1.703
H -0.153 -1.062 2.679
H -0.657 -2.690 3.140
H -1.754 -1.645 2.230
H 0.898 -2.744 1.161
H -0.674 -3.397 0.772
H -1.603 -1.027 -1.563
H -1.935 -2.477 -0.785
H 1.992 0.659 0.697
H 2.033 -1.036 1.165
H 2.765 -0.510 -0.355
H -0.044 2.032 0.121
H -1.597 1.425 -0.517
H 1.088 3.217 -2.281
H 0.760 4.024 -0.732
H 0.042 4.655 -2.232

Saddle point (Å), 58.1 kcal/mol above the start
C -0.297 -1.092 2.213
C 0.276 -1.987 1.111
C 0.264 -1.293 -0.223
N -0.892 -1.183 -0.890
C 1.399 -0.601 -0.729
C 2.703 -0.678 0.022
S 1.260 0.349 -2.085
C -1.887 1.170 -0.581
O -1.977 2.205 -1.454
C -0.824 3.019 -1.514
H 0.292 -0.181 2.320
H -0.305 -1.609 3.172
H -1.322 -0.799 1.981
H 1.287 -2.289 1.373
H -0.316 -2.903 1.042
H -1.232 -0.070 -1.086
H -1.653 -1.638 -0.391
H 2.609 -0.256 1.026
H 3.034 -1.711 0.129
H 3.464 -0.121 -0.515
H -1.267 1.357 0.299
H -2.876 0.771 -0.373
H 0.026 2.446 -1.899
H -0.574 3.394 -0.518
H -1.054 3.848 -2.175

Product (Å), 20.3 kcal/mol from the start
C 0.323 -0.289 2.416
C 0.400 -1.588 1.617
C 0.574 -1.345 0.136
N -0.195 -1.767 -0.787
C 1.780 -0.550 -0.265
C 3.097 -1.125 0.160
S 1.626 0.847 -1.069
C -2.432 0.821 -1.106
O -2.853 2.026 -1.701
C -1.749 2.837 -2.023
H 1.226 0.307 2.293
H 0.199 -0.500 3.476
H -0.520 0.315 2.084
H 1.237 -2.194 1.975
H -0.506 -2.178 1.758
H -1.771 0.255 -1.768
H -0.961 -2.306 -0.381
H 3.177 -1.104 1.249
H 3.165 -2.171 -0.147
H 3.920 -0.560 -0.267
H -1.889 1.011 -0.173
H -3.325 0.238 -0.891
H -1.068 2.323 -2.708
H -1.185 3.111 -1.125
H -2.131 3.737 -2.498

Changing bonds at start, saddle and product (Å; atoms numbered as listed): N4–H16 1.01, 1.18, 2.74; S7–C8 1.84, 3.58, 4.06; C8–H16 3.12, 1.49, 1.09


CC#CCC(Cl)CC → CC#C/C=C\CC.Cl (loss of hydrogen chloride)

Start (Å)
C 1.054 2.884 1.517
C 0.953 1.808 0.535
C 0.865 0.933 -0.289
C 0.733 -0.143 -1.269
C -0.683 -0.708 -1.363
Cl -1.760 0.506 -2.135
C -1.279 -1.125 -0.032
C -0.436 -2.179 0.673
H 0.571 3.786 1.146
H 0.576 2.600 2.452
H 2.096 3.118 1.727
H 1.403 -0.963 -1.001
H 1.037 0.210 -2.254
H -0.672 -1.553 -2.050
H -2.286 -1.503 -0.211
H -1.373 -0.238 0.595
H 0.527 -1.774 0.981
H -0.254 -3.040 0.028
H -0.943 -2.536 1.567

Saddle point (Å), 54.8 kcal/mol above the start
C 1.628 2.442 1.730
C 1.300 1.507 0.658
C 1.031 0.743 -0.236
C 0.710 -0.145 -1.320
C -0.433 -0.970 -1.267
Cl -1.669 0.452 -3.003
C -1.416 -0.925 -0.168
C -0.898 -1.862 0.938
H 1.202 3.422 1.524
H 1.236 2.092 2.682
H 2.706 2.551 1.822
H 1.528 -0.481 -1.945
H -0.055 0.426 -2.124
H -0.524 -1.746 -2.015
H -2.390 -1.241 -0.524
H -1.488 0.092 0.211
H 0.065 -1.523 1.315
H -0.793 -2.884 0.578
H -1.609 -1.867 1.762

Product (Å), 12.4 kcal/mol from the start
C 1.392 3.053 1.084
C 1.281 1.797 0.349
C 1.172 0.763 -0.268
C 1.036 -0.428 -1.041
C 0.035 -1.314 -0.894
Cl -1.876 1.426 -2.469
C -1.056 -1.231 0.121
C -1.028 -2.431 1.066
H 0.842 3.841 0.572
H 0.986 2.949 2.088
H 2.432 3.362 1.167
H 1.791 -0.604 -1.797
H -0.864 0.789 -2.008
H 0.029 -2.176 -1.552
H -2.019 -1.199 -0.395
H -0.962 -0.302 0.683
H -0.088 -2.464 1.616
H -1.125 -3.365 0.511
H -1.844 -2.380 1.785

Changing bonds at start, saddle and product (Å; atoms numbered as listed): C4–H13 1.09, 1.25, 2.45; C5–Cl6 1.80, 2.56, 3.69; Cl6–H13 2.81, 1.84, 1.28